Reactions found by calculation (electronic energies, gas phase; products apart; closed-shell steps only; from a machine-learned potential, ±0.6 kcal/mol)

reactant: ON(C(Cl)Cl)[CH:2]([NH2:1])[NH2:3]
product: ON(C(Cl)Cl)[CH:2]=[NH:1].[NH3:3]
bonds: broken N1-H4, C2-N3; formed N3-H4
barrier: 55.2 kcal/mol
reaction energy: 14.3 kcal/mol

reactant: NC(N)[N:1]([OH:2])[CH:3](Cl)Cl
product: NC(N)[N:1]=[C:3](Cl)Cl.[OH2:2]
bonds: broken N1-O2, C3-H4; formed O2-H4
barrier: 68.7 kcal/mol
reaction energy: -22.8 kcal/mol

reactant: N[CH:1](N)[N:2](C(Cl)Cl)[OH:3]
product: N[C:1](N)=[N:2]C(Cl)Cl.[OH2:3]
bonds: broken C1-H4, N2-O3; formed O3-H4
barrier: 71.7 kcal/mol
reaction energy: -40.9 kcal/mol

reactant: CO[CH:1](C=[S:2])[S:3][CH3:4]
product: CO/[CH:1]=C/[SH:2].[S:3]=[CH2:4]
bonds: broken C1-S3, C4-H5; formed S2-H5
barrier: 33.0 kcal/mol
reaction energy: 26.9 kcal/mol

reactant: CO[CH:1](C=[S:2])[S:3][CH3:4]
product: CO/[CH:1]=C\[SH:2].[S:3]=[CH2:4]
bonds: broken C1-S3, C4-H5; formed S2-H5
barrier: 34.7 kcal/mol
reaction energy: 25.2 kcal/mol

reactant: CS[CH:3](C=[S:4])[O:2][CH3:1]
product: CS/[CH:3]=C/[SH:4].[CH2:1]=[O:2]
bonds: broken C1-H5, O2-C3; formed S4-H5
barrier: 41.6 kcal/mol
reaction energy: 9.8 kcal/mol

reactant: C[O:1][CH:2](C=S)[S:3][CH3:4]
product: C[O:1][CH3:4].S=C[CH:2]=[S:3]
bonds: broken O1-C2, S3-C4; formed O1-C4
barrier: 76.0 kcal/mol
reaction energy: 23.4 kcal/mol

reactant: CO[CH:1]([CH:2]=S)[S:3]C
product: CO[CH:1]=[C:2]=S.C[SH:3]
bonds: broken C1-S3, C2-H4; formed S3-H4
barrier: 78.9 kcal/mol
reaction energy: 29.9 kcal/mol

reactant: CONC(=[CH2:1])[S:2][C:3](=S)[OH:4]
product: CONC([CH3:1])=[S:2].S=[C:3]=[O:4]
bonds: broken S2-C3, O4-H5; formed C1-H5
barrier: 17.3 kcal/mol
reaction energy: -24.2 kcal/mol

reactant: C=C(NOC)SC([OH:1])=[S:2]
product: C=C(NOC)SC(=[O:1])[SH:2]
bonds: broken O1-H3; formed S2-H3
barrier: 27.5 kcal/mol
reaction energy: -4.9 kcal/mol

reactant: OC(=S)SC(=[CH2:1])[NH:2][O:3][CH3:4]
product: OC(=S)SC([CH3:1])=[NH:2].[O:3]=[CH2:4]
bonds: broken N2-O3, C4-H5; formed C1-H5
barrier: 31.5 kcal/mol
reaction energy: -26.9 kcal/mol

reactant: C=C(NOC)[S:1][C:2](=S)[OH:3]
product: C=C(NOC)[SH:1].S=[C:2]=[O:3]
bonds: broken S1-C2, O3-H4; formed S1-H4
barrier: 39.4 kcal/mol
reaction energy: -10.3 kcal/mol

reactant: C[O:3][NH:2]C(S[C:4](O)=[S:5])=[CH2:1]
product: C[O:3][C:4]1(O)SC(=[NH:2])[CH2:1][S:5]1
bonds: broken N2-O3; formed C1-S5, O3-C4
barrier: 43.2 kcal/mol
reaction energy: -45.8 kcal/mol

reactant: CONC(=[CH2:1])[S:2][C:3](O)=S
product: CONC([CH2:1][C:3](O)=S)=[S:2]
bonds: broken S2-C3; formed C1-C3
barrier: 50.0 kcal/mol
reaction energy: -13.4 kcal/mol